Isomers, calculated energies in kcal/mol (electronic energies, gas phase; best shapes found; ±0.6 kcal/mol)

isomer,energy
O=CC1CCCS1,0.0
O/C=C1\CCCS1,8.5
C=C(C=O)SCC,16.1

isomer,energy
NC1CCC(O)=C1Cl,0.0
CC1(O)NCC=C1Cl,4.3
C/C(O)=C(Cl)\C=C\N,8.6
C=C(O)/C(Cl)=C\CN,22.1
NCC1CC(O)=C1Cl,24.4
C/C(O)=C(/Cl)C1CN1,27.5

isomer,energy
CCCP(N)SC(N)=O,0.0
CCCP(N)OC(N)=S,3.2
CCCP(N)SC(=N)O,15.4

isomer,energy
COC1=CN=C(SC=O)C1,0.0
COC1C=NC(C(=O)S)=C1,2.9
COC1C=NC(C(O)=S)=C1,4.8
COC1C=NC(=O)C(=S)C1,5.8
COC1C=NC(=S)C(=O)C1,7.5
CO[C@@H]1C=N[C@@]2(C1)SC2=O,9.1

isomer,energy
C/C=C1/NCCCC1=O,0.0
C=CCC(=O)C(=N)CC,10.4
C=N/C(=C/C)C(=O)CC,15.2

isomer,energy
C=C(C)CC=C=S,0.0
C[C@@]12CC(=S)[C@@H]1C2,3.7
C=C(C)CC#CS,12.4